Easiest reactions found, calculated (gas phase, no zero-point energy; relative to separate molecules; products apart, ions in contact; closed-shell steps only; machine-learned potential)

Reactions of C#COC(=C)C.COCC=O

| product | barrier (kcal/mol) | reaction energy (kcal/mol) | kind |
|---|---|---|---|
| C#COC(=C)CC(O)COC | 26.3 ± 0.4 | -16.7 ± 0.4 | addition |
| C#COC(C)(C)O/C=C/OC | 38.1 ± 0.5 | -10.7 ± 0.5 | addition |
| C#COC(=C)COCCOC | 49.4 ± 0.5 | -0.2 ± 0.5 | addition |
| C=C(C)OC(=C)COCC=O | 65.6 ± 2.1 | -47.2 ± 0.5 | addition |


Reactions of [NH2+]=CCc1ccc(C(F)(F)F)cc1

| product | barrier (kcal/mol) | reaction energy (kcal/mol) | kind |
|---|---|---|---|
| N=CCC1=CCC(C(F)(F)F)=C[CH+]1 | 51.3 ± 0.9 | 42.6 ± 0.9 | hydrogen shift |


Reactions of CC(=[NH2+])O

| product | barrier (kcal/mol) | reaction energy (kcal/mol) | kind |
|---|---|---|---|
| CC([NH3+])=O | 54.3 ± 0.3 | 16.7 ± 0.3 | [1,3] hydrogen shift |
| CC(=N)[OH2+] | 62.0 ± 0.3 | 46.7 ± 0.3 | [1,3] hydrogen shift |
| C=C(N)[OH2+] | 84.5 ± 0.3 | 54.9 ± 0.3 | [1,3] hydrogen shift |
| C=C([NH3+])O | 85.6 ± 0.3 | 26.7 ± 0.3 | [1,3] hydrogen shift |
| OC1C[NH2+]1 | 91.6 ± 0.3 | 35.7 ± 0.3 |  |
| [H][H].[NH2+]=C1CO1 | 109.8 ± 0.3 | 75.3 ± 0.3 | loss of hydrogen |
| C.NC#[O+] | 116.8 ± 2.0 | 48.6 ± 0.3 | loss of methane |


Reactions of CS[C@@H](CO)[C@H](C)CS

| product | barrier (kcal/mol) | reaction energy (kcal/mol) | kind |
|---|---|---|---|
| CSC[C@@H](O)[C@H](C)CS | 72.7 ± 0.6 | -0.8 ± 0.6 |  |
| C=C(SC)C(C)CS.O | 72.8 ± 0.7 | 8.9 ± 0.6 | loss of water |
| C=C(C)C(CO)SC.S | 74.2 ± 0.6 | 17.2 ± 0.6 | loss of hydrogen sulfide |
| CC(/C=C/O)CS.CS | 74.8 ± 2.1 | 19.8 ± 0.6 | loss of methanethiol |
| C=O.CSCC(C)CS | 94.2 ± 0.6 | 19.4 ± 0.6 | loss of formaldehyde |


Reactions of C=C(N)CC(=O)NCC

| product | barrier (kcal/mol) | reaction energy (kcal/mol) | kind |
|---|---|---|---|
| C=C(N)C/C(O)=N\CC | 46.8 ± 0.6 | 15.5 ± 0.6 | [1,3] hydrogen shift |
| CCNC1(O)CC(=N)C1 | 60.3 ± 0.6 | 31.7 ± 0.6 |  |
| C=C(O)NCC.C=C=N | 66.1 ± 0.7 | 57.0 ± 0.6 |  |
| C=C(C)N.CCN=C=O | 88.4 ± 0.6 | 19.6 ± 0.6 |  |
| C=C.C=C(N)CC(N)=O | 91.9 ± 0.6 | 22.6 ± 0.6 | loss of ethylene |


Reactions of C=CN[C@@H](C)[C@H](C)C=O

| product | barrier (kcal/mol) | reaction energy (kcal/mol) | kind |
|---|---|---|---|
| C/C=C(\C)C=O.CC=N | 48.8 ± 0.6 | 9.3 ± 0.6 |  |
| C/C=N/[C@@H](C)[C@H](C)C=O | 63.1 ± 0.6 | -6.1 ± 0.6 | [1,3] hydrogen shift |


Reactions of CC1=CON1F.NC1=CCSN1

| product | barrier (kcal/mol) | reaction energy (kcal/mol) | kind |
|---|---|---|---|
| C[C@@H]1[C@@H]([C@H]2CSNC2=N)ON1F | 29.7 ± 0.8 | -42.2 ± 0.8 | addition |
| C[C@@]1([C@H]2CSNC2=N)CON1F | 35.3 ± 0.8 | -39.8 ± 0.8 | addition |


Reactions of BN1SC1F.CC/C=N/C

| product | barrier (kcal/mol) | reaction energy (kcal/mol) | kind |
|---|---|---|---|
| CC[C@@H]1S[C@@H](F)NBN1C | 46.1 ± 0.7 | -90.2 ± 0.7 |  |